Easiest reactions found, calculated (electronic energies, gas phase; reactants and products apart; from a machine-learned potential)

{
 "reactant": "C=CCOCCl.CC([SiH3])C=O",
 "reactions_kj_mol": [
  {
   "product": "C/C([SiH3])=C/OCCCOCCl",
   "barrier": 181,
   "reaction_energy": -40,
   "error": 3,
   "type": "addition"
  },
  {
   "product": "CC([SiH3])COC/C=C\\OCCl",
   "barrier": 201,
   "reaction_energy": -15,
   "error": 3,
   "type": "addition"
  },
  {
   "product": "CC(C=O)[SiH2]CCCOCCl",
   "barrier": 234,
   "reaction_energy": -139,
   "error": 3,
   "type": "addition"
  },
  {
   "product": "C=CC.CC(C=O)[SiH2]OCCl",
   "barrier": 284,
   "reaction_energy": -162,
   "error": 3
  }
 ]
}

* * *

{
 "reactant": "CNCSCS.O=CCC(=O)F",
 "reactions_kj_mol": [
  {
   "product": "CNCSCSC(=O)CC=O.F",
   "barrier": 151,
   "reaction_energy": -38,
   "error": 4
  },
  {
   "product": "CNCSCSC(O)CC(=O)F",
   "barrier": 168,
   "reaction_energy": -78,
   "error": 4,
   "type": "addition"
  },
  {
   "product": "CNCSCSC(O)(F)CC=O",
   "barrier": 176,
   "reaction_energy": -49,
   "error": 4,
   "type": "addition"
  },
  {
   "product": "CC(=O)F.CNCSCSC=O",
   "barrier": 264,
   "reaction_energy": -47,
   "error": 4
  },
  {
   "product": "CNCS[C@H](S)[C@](O)(F)CC=O",
   "barrier": 344,
   "reaction_energy": -45,
   "error": 4,
   "type": "addition"
  }
 ]
}

* * *

{
 "reactant": "COCC(=S)B1OCC(N)O1",
 "reactions_kj_mol": [
  {
   "product": "C=C(S)B1OCC(N)O1.C=O",
   "barrier": 184,
   "reaction_energy": 29,
   "error": 3,
   "type": "loss of formaldehyde"
  },
  {
   "product": "CO/C=C(/S)B1OCC(N)O1",
   "barrier": 249,
   "reaction_energy": -1,
   "error": 3,
   "type": "[1,3] hydrogen shift"
  },
  {
   "product": "COCC(=S)B(O)OCC=N",
   "barrier": 259,
   "reaction_energy": 43,
   "error": 4
  },
  {
   "product": "COCC(=S)B1OC=CO1.N",
   "barrier": 313,
   "reaction_energy": 81,
   "error": 3,
   "type": "loss of ammonia"
  },
  {
   "product": "COCC(=S)BOC(N)C=O",
   "barrier": 348,
   "reaction_energy": 208,
   "error": 3
  },
  {
   "product": "NC1COB(COCC=S)O1",
   "barrier": 379,
   "reaction_energy": 17,
   "error": 3
  },
  {
   "product": "C.NC1COB(C(=S)C=O)O1",
   "barrier": 383,
   "reaction_energy": 29,
   "error": 9,
   "type": "loss of methane"
  },
  {
   "product": "COCC(=S)B(OC)OC=N",
   "barrier": 440,
   "reaction_energy": 57,
   "error": 3
  }
 ]
}